Calculated reactions, lowest barriers found (gas phase, electronic energies; reactants and products apart; ±0.03 eV)

**BC.COC1=CC1**
- CB/C=C(\C)OC: ΔE = -3.47 eV; barrier 0.66 eV
- CB/C(=C\C)OC: ΔE = -3.04 eV; barrier 0.77 eV

**BC.CC#CC1=CC1**
- CB/C(=C/C)C1=CC1: ΔE = -2.16 eV; barrier -0.06 eV  (addition)
- C=C(C#CC)CBC: ΔE = -2.85 eV; barrier 0.79 eV
- CBC/C=C/C#CC: ΔE = -2.86 eV; barrier 0.90 eV
- CBC1CC1=C=CC: ΔE = -2.21 eV; barrier 1.07 eV  (addition)
- C=C1C/C1=C(\C)BC: ΔE = -2.32 eV; barrier 1.65 eV

**BC.C#CCC1=CC1**
- CB/C=C/CC1=CC1: ΔE = -2.24 eV; barrier -0.09 eV  (addition)
- BC1(C)C=CC(=C)C1: ΔE = -3.79 eV; barrier 1.95 eV
- BCC(C=C)CC#C: ΔE = -2.30 eV; barrier 3.16 eV

**C=P(C)(C)C.OB(O)C1=CC1**
- CP(C)(C)(C)OB(O)C1=CC1: ΔE = -0.96 eV; barrier -0.12 eV  (addition)

**CC#CC1=CC1.O=[N+]([O-])O**
- CC#C[C@]12C[C@H]1ON(O)O2: ΔE = -1.07 eV; barrier 1.16 eV  ([3+2] cycloaddition)
- C/C(=C\C1=CC1)O[N+](=O)[O-]: ΔE = -1.23 eV; barrier 1.24 eV  (addition)
- CC1=C(C2=CC2)ON(O)O1: ΔE = -1.00 eV; barrier 1.40 eV  ([3+2] cycloaddition)
- C=C=CC1=CC1.O=[N+]([O-])O: ΔE = 0.09 eV; barrier 1.80 eV

**C=C(C)C1=CC1.C=[N+](C)[O-]**
- C=C(C)[C@]12C[C@H]1CN(C)O2: ΔE = -2.22 eV; barrier 0.31 eV  ([3+2] cycloaddition)

**C=[N+](C)[O-].NC1=CC1**
- CN1C[C@H]2C[C@@]2(N)O1: ΔE = -2.15 eV; barrier 0.32 eV  ([3+2] cycloaddition)
- CN1CC=C(N)CO1: ΔE = -2.82 eV; barrier 1.41 eV

**C=[N+](C)[O-].CC(=O)OC1=CC1**
- C=C(C=O)OC(C)=O.C=NC: ΔE = -3.34 eV; barrier 1.16 eV
- CC(=O)OC1=CON(C)CC1: ΔE = -3.03 eV; barrier 1.52 eV